Loss of formaldehyde: 6 computed examples (gas phase, electronic energies; products apart; closed-shell steps only; from a machine-learned potential)

(reaction energy; kcal/mol)
- COC(=O)C(C)C=O → C=CC(=O)OC.C=O: 29.9 ± 0.3
- C=CCC(C)C=O → C=C/C=C\C.C=O: 27.2 ± 0.3
- CC(C=O)CO → C=CCO.C=O: 34.8 ± 0.2
- CC=C=C(CO)C([SiH3])N(C)C → C=O.CC=C=CC([SiH3])N(C)C: 22.3 ± 0.8
- CC(=O)CC(C=O)CCCO → C=O.CCC(C=O)CC(C)=O: 18.5 ± 0.4
- C=C[C@@](C)(F)[C@@H](C)[C@H](N)CO → C=C[C@@](C)(F)[C@@H](C)CN.C=O: 20.4 ± 0.8